Loss of formaldehyde: 15 computed examples (gas phase, no zero-point energy; products apart; closed-shell steps only; from a machine-learned potential, ±0.7 kcal/mol)

reaction energy, barrier in kcal/mol
- OCc1ncccn1 → C=O.c1cncnc1: +24.2, 113.6
- N#Cc1nccc(CO)n1 → C=O.N#Cc1ncccn1: +23.0, 110.5
- CCC(=O)C(C)(N)C=O → C=C(N)C(=O)CC.C=O: +24.3, 70.4
- COCC(C)(C)CC(C)N → C=O.CC(N)CC(C)(C)C: +9.2, 89.1
- C=C(CO)/C(C)=C(/C)N → C=C/C(C)=C(/C)N.C=O: +19.1, 92.2
- OCCc1nccc(CO)n1 → C=O.OCCc1ncccn1: +22.4, 110.1
- BC(CC)(CO)CCl → BC(CC)CCl.C=O: +18.2, 90.3
- CCC(NCO)O[SiH2]SC → C=O.CCC(N)O[SiH2]SC: +19.0, 44.5
- O=C(O)Cc1nccc(CCO)n1 → C=O.Cc1ccnc(CC(=O)O)n1: +20.8, 93.9
- C=CCc1ccnc(CO)n1 → C=CCc1ccncn1.C=O: +23.8, 113.0
- CC#Cc1ccnc(CCO)n1 → C=O.CC#Cc1ccnc(C)n1: +21.1, 94.5
- COC(=O)c1ncccn1 → C=O.O=Cc1ncccn1: +31.8, 78.2
- CCCC(=S)CO → C=O.CCCC=S: +25.5, 100.3
- CC(O)/C(CN)=N\CCCO → C=O.CC/N=C(/CN)C(C)O: +18.2, 98.7
- C=CC(CP)OC → C/C=C\CP.C=O: +9.4, 49.7